[R]C[Si](C)(C)Cl with ammonia: computed barriers against R (electronic energies, gas phase; reactants and products apart; closed-shell steps only; lowest routes found; ±0.6 kcal/mol)

R = amino: C[Si](C)(Cl)CN.N → C.C[Si](N)(Cl)CN

R,barrier / kcal/mol,reaction energy / kcal/mol
methoxy,55.4,-15.9
trifluoromethyl,57.7,-14.7
mercapto,57.9,-16.3
ethyl,58.8,-15.4
amino,59.3,-13.2